Calculated reactions, lowest barriers found (gas phase, no zero-point energy; relative to separate molecules; machine-learned potential, ±0.8 kcal/mol)

Reactions of C/N=C1\CC1=S.C[C@H]1C(=S)[C@H]1Cl
- C=N[C@@]1([C@]2(S)[C@@H](Cl)[C@H]2C)CC1=S: activation energy 14 kcal/mol; energy change -44 kcal/mol  (addition)
- CN[C@@]1(SC2=C(Cl)[C@H]2C)CC1=S: activation energy 24 kcal/mol; energy change -18 kcal/mol  (addition)